Isomers by computed energy, eV (gas phase, electronic energies; best shapes found; machine-learned potential, ±0.03 eV)

C=C(N)N(SC)C(=O)CN  0.00
CS[N+](/C([O-])=C/N)=C(/C)N  1.01
C=C([NH-])[NH+](SC)C(=O)CN  2.33

---

CCC1OC=C(/C=C\[SiH3])[SiH2]1  0.00
CCC([SiH3])OC1=C=CC[SiH2]1  2.17
CCC([SiH3])OC#C/C=C\[SiH3]  2.17

---

CC(CN)C(=O)OC=O  0.00
NCC1COCOC1=O  0.43
NCC(C=O)COC=O  0.67
NCC1=C(O)OCOC1  1.11
NCC(=C=O)COCO  1.79

---

CC(=S)C(C=O)=C(C)C  0.00
C=C(C)/C(=C\O)C(C)=S  0.18
C=C(S)C(C=O)=C(C)C  0.19
CC(C)/C(C=O)=C1\CS1  0.29
CC(=S)C1=COC1(C)C  0.45